Lowest calculated barriers found (electronic energies, gas phase; reactants and products apart; closed-shell steps only; from a machine-learned potential)

From C=C(C#CCSC)OC
  C=C=CC(=C)OC.C=S   barrier 190 ± 3 kJ/mol, energy change +101 ± 3 kJ/mol
  C=C=C=CCSC.C=O   barrier 244 ± 3 kJ/mol, energy change +90 ± 3 kJ/mol  (loss of formaldehyde)
  COC(C)=C=C=CSC   barrier 274 ± 3 kJ/mol, energy change +14 ± 3 kJ/mol  ([1,5] hydrogen shift)
  C=C=C=C=CSC.CO   barrier 313 ± 3 kJ/mol, energy change +138 ± 3 kJ/mol  (loss of methanol)
  CCC(=O)C#CCSC   barrier 325 ± 3 kJ/mol, energy change -86 ± 3 kJ/mol  ([1,3] shift of a group)

---

From CCC(=C=CO)CC=O
  C=COC(O)C#CCC   barrier 192 ± 2 kJ/mol, energy change +62 ± 2 kJ/mol  ([3,3] sigmatropic shift)
  CC/C(=C/C=O)CC=O   barrier 206 ± 2 kJ/mol, energy change -99 ± 2 kJ/mol  ([1,3] hydrogen shift)
  C=C(CC)/C(C=O)=C\O   barrier 225 ± 2 kJ/mol, energy change -96 ± 2 kJ/mol  ([1,3] shift of a group)
  CCC(/C=C\O)=C/C=O   barrier 256 ± 2 kJ/mol, energy change -87 ± 2 kJ/mol  ([1,3] hydrogen shift)
  C=C.O=CCC#CCO   barrier 261 ± 2 kJ/mol, energy change +130 ± 2 kJ/mol  (loss of ethylene)
  CCC(/C=C/O)=C\C=O   barrier 261 ± 2 kJ/mol, energy change -83 ± 2 kJ/mol  ([1,3] hydrogen shift)
  CCC1=CCO/C1=C\O   barrier 273 ± 2 kJ/mol, energy change -90 ± 2 kJ/mol
  CCC1=CCO/C1=C/O   barrier 296 ± 2 kJ/mol, energy change -66 ± 2 kJ/mol
  CCC1=C(C=O)OCC1   barrier 323 ± 2 kJ/mol, energy change -102 ± 2 kJ/mol

---

From CSCC(Cl)Cl.FC1=C(S)C1
  CSC[C@@H](Cl)[C@@]1(S)C[C@@]1(F)Cl   barrier 253 ± 9 kJ/mol, energy change -227 ± 3 kJ/mol
  CSC[C@@H](Cl)[C@@]1(F)CC1=S.Cl   barrier 258 ± 3 kJ/mol, energy change -118 ± 3 kJ/mol
  CSCC(Cl)(Cl)[C@@]1(S)C[C@@H]1F   barrier 314 ± 3 kJ/mol, energy change -217 ± 3 kJ/mol  (addition)

---

From CBC1CCCCC1
  BC.C1=CCCCC1   barrier 120 ± 2 kJ/mol, energy change +130 ± 2 kJ/mol
  CB1CCCCCC1   barrier 225 ± 2 kJ/mol, energy change -32 ± 2 kJ/mol
  C=CCCCCBC   barrier 246 ± 2 kJ/mol, energy change +85 ± 2 kJ/mol
  CC1BCCCCC1   barrier 252 ± 2 kJ/mol, energy change +20 ± 2 kJ/mol

---

From C=C([SiH3])/C(=C/C)CC
  C=C1[SiH2]C1(CC)CC   barrier 249 ± 3 kJ/mol, energy change +85 ± 2 kJ/mol
  C=C=C(CC)C(C)[SiH3]   barrier 274 ± 2 kJ/mol, energy change +58 ± 2 kJ/mol  ([1,3] shift of a group)
  C=C([SiH3])C1(CC)CC1   barrier 330 ± 9 kJ/mol, energy change +38 ± 2 kJ/mol
  C/C=C(\CC)C(C)=[SiH2]   barrier 338 ± 3 kJ/mol, energy change +72 ± 2 kJ/mol  ([1,3] hydrogen shift)
  C.C=CC(=C)C(=C)[SiH3]   barrier 348 ± 9 kJ/mol, energy change +88 ± 2 kJ/mol  (loss of methane)
  C=C=C(C=C)CC.[SiH4]   barrier 387 ± 2 kJ/mol, energy change +174 ± 2 kJ/mol

---

From CCOC(C)O
  CC=O.CCO   barrier 193 ± 1 kJ/mol, energy change +61 ± 1 kJ/mol  (loss of acetaldehyde)
  C=COCC.O   barrier 281 ± 1 kJ/mol, energy change +79 ± 1 kJ/mol  (loss of water)
  C=CO.CCO   barrier 295 ± 1 kJ/mol, energy change +100 ± 1 kJ/mol  (loss of ethanol)
  C.CCOC=O   barrier 351 ± 1 kJ/mol, energy change -5 ± 1 kJ/mol  (loss of methane)
  CC.CC(=O)O   barrier 419 ± 8 kJ/mol, energy change -56 ± 1 kJ/mol  (loss of ethane)